Calculated reaction energies (gas phase, no zero-point energy; reactants and products apart; from a machine-learned potential, ±0.4 kcal/mol)

From CC(=O)CCS.[SiH4]
1. CC(CCS)O[SiH3]; ΔE = -36.4 kcal/mol  (addition)
2. CC(=O)CCS[SiH3].[H][H]; ΔE = -8.5 kcal/mol
From SCC1CO1.[SiH4]
1. [H][H].[SiH3]SCC1CO1; ΔE = -8.9 kcal/mol
2. [SiH3]OCCCS; ΔE = -62.7 kcal/mol
3. CC(CS)O[SiH3]; ΔE = -66.0 kcal/mol
From COCS.[SiH4]
1. COCS[SiH3].[H][H]; ΔE = -9.2 kcal/mol
2. CO[SiH3].CS; ΔE = -36.0 kcal/mol
3. COC([SiH3])S.[H][H]; ΔE = 7.3 kcal/mol
From N#CCS.[SiH4]
1. [SiH3]/N=C/CS; ΔE = -23.2 kcal/mol  (addition)
2. N=C([SiH3])CS; ΔE = -11.0 kcal/mol  (addition)
From FC(F)(F)CS.[SiH4]
1. FC(F)(F)CS[SiH3].[H][H]; ΔE = -8.2 kcal/mol
2. FC(F)(F)C([SiH3])S.[H][H]; ΔE = 6.9 kcal/mol
3. FC(F)CS.F[SiH3]; ΔE = -38.1 kcal/mol
From C=CCS.[SiH4]
1. [SiH3]CCCS; ΔE = -30.4 kcal/mol  (addition)
2. CC([SiH3])CS; ΔE = -29.4 kcal/mol  (addition)
3. C=CC([SiH3])S.[H][H]; ΔE = 6.0 kcal/mol
4. C=C([SiH3])CS.[H][H]; ΔE = 5.0 kcal/mol
From CC(C)(C)CS.[SiH4]
1. CC(C)(C)CS[SiH3].[H][H]; ΔE = -8.7 kcal/mol
2. CC(C)(C)C([SiH3])S.[H][H]; ΔE = 7.3 kcal/mol
3. CC(C)(C)C.[SiH3]S; ΔE = -24.8 kcal/mol
4. CC(C)(C[SiH3])CS.[H][H]; ΔE = 7.5 kcal/mol
From FC(F)CS.[SiH4]
1. FC(F)CS[SiH3].[H][H]; ΔE = -8.2 kcal/mol
2. FCCS.F[SiH3]; ΔE = -41.0 kcal/mol
3. FC(F)C([SiH3])S.[H][H]; ΔE = 7.4 kcal/mol